Loss of hydrogen fluoride, calculated (electronic energies, gas phase; closed-shell steps only; from a machine-learned potential, ±0.6 kcal/mol)

barrier in kcal/mol
C/C(=C/N)C(C)(N)F | C/C(N)=C(/C)C=N.F | 19.5
COSC(=O)C(N)(F)S | COSC(=O)C(N)=S.F | 28.9
CCC(O)(O)F | CCC(=O)O.F | 31.0
C=CCC(N)(F)CC | C=CCC(=N)CC.F | 41.9
N[C@H](F)COC1=N[SiH2]C[C@H]1F | F.N=CCOC1=N[SiH2]CC1F | 47.3
C/C=C1/C(=O)C1F | C=CC1=CC1=O.F | 57.9
C=C(C=S)N(F)NCF | C=NN(F)C(=C)C=S.F | 58.0
CC[C@](C)(N)[C@@H](C)F | C=CC(C)(N)CC.F | 58.7
CC(F)(CO)CNS | C=C(CO)CNS.F | 60.1
CC[C@](NC)(OC)[C@@H](F)Br | CC/C(=N\C)C(Br)OC.F | 63.1
N[C@H](O)C[C@@H](F)CS | F.NC(O)/C=C\CS | 63.7
CC1(F)CNP1 | CC1=[PH]2NC12.F | 67.8
NC1=C(F)CC1 | F.N=C=C1CC1 | 76.2